[1,6] hydrogen shift: 12 computed examples (gas phase, electronic energies; closed-shell steps only; machine-learned potential)

(reaction energy; kcal/mol)
CC(=O)OCS(=O)[O-] → C=C([O-])OCS(=O)O: 26.1 ± 0.6
SCC1CSC=C=N1 → [S-]CC1CSCC#[N+]1: 22.7 ± 2.1
CCC([BH2-]SC)[N+]#N → C=[S+][BH2-]C(CC)N=N: 29.1 ± 0.6
CC(=O)NCC(C)=S → C=C([S-])C/[NH+]=C(/C)O: 35.5 ± 0.6
O=C=C=C1C=C[C]N1 → O=C=CC1=CC=C=N1: 12.3 ± 2.1
C=N/N=C1\N=CCCC1=O → C#[N+][N-]C1=NCCCC1=O: 20.6 ± 0.7
C=C=CC(=O)C(=N)C=C → C#C/C=C(/[O-])C(=[NH2+])C=C: 18.7 ± 0.7
CC#CCS(=O)[O-] → [CH2-]C#CCS(=O)O: 34.4 ± 0.5
C#CCN=C=C(Cl)C=O → C#C/C=N\[C]/C(Cl)=C\O: 16.0 ± 0.6
CC(=O)NCC(=S)CCO → C/C(O)=[NH+]/C/C([S-])=C\CO: 28.4 ± 0.7
C=CCC(=S)CNC(C)=O → C=C/C=C(/[S-])C/[NH+]=C(/C)O: 29.0 ± 0.7
C#CCCS(=O)[O-] → [C-]#CCCS(=O)O: 30.7 ± 0.5